Calculated relative energies of isomers, kcal/mol (gas phase, electronic energies; best shapes found; ±0.6 kcal/mol)

CC1(C)CCPO1  0.0
CC(C)CCP=O  6.6
CC1(O)CCPC1  8.9
CC(C)=CCPO  11.9
C=C(C)CCPO  14.4
CC(C)(O)CC=P  28.2

C/C=N\C(=C\O)CCl  0.0
O=CC(CCl)N1CC1  11.9
O/C=C(\CCl)N1CC1  18.3

C[C@@H]1NC[C@H](CF)N1  0.0
C/C=N/C(F)CCN  1.5
C/C=N/C(CN)CF  6.5

CC(=O)C(C)(N)CCl  0.0
C=C(O)C(C)(N)CCl  8.9
C[C@]1(CCl)N[C@@]1(C)O  20.9
C[C@@]1(O)N[C@@]1(C)CCl  22.1

CC1=C(Cl)C(CCN)C=C1  0.0
C=CC(C)(Cl)/C=C1\CCN1  28.1
C=CC(C)(Cl)C#CCCN  35.3

O[C@@H]1OCCP2N=NOC[C@@H]12  0.0
O=CC1CON=NP1CCO  11.3
C=CP1N=NOCC1C(O)O  12.3
C=CC(O)OCC/P=N/N=O  40.6